Isomers, calculated energies in kcal/mol (electronic energies, gas phase; best shapes found; from a machine-learned potential, ±0.6 kcal/mol)

isomer,energy
COC(=O)P1CCCC1,0.0
CO[C@]1(O)[C@@H]2CCP1C2,25.1
C=CCC/P=C(\O)OC,43.7